Calculated reaction energies (electronic energies, gas phase; machine-learned potential, ±0.8 kcal/mol)

reactant: C/C=C1/C(=O)CC1C(O)=C=O
product: C[C@@H]1C(=O)[C@]2(O)[C@H]3CC(=O)[C@]132
reaction energy: 0.4 kcal/mol

---

reactant: CNC1=C[S+]([BH2-]C2OCC2F)C1
product: C=C(/C=[S+]\[BH2-][C@@H]1OC[C@@H]1F)NC
reaction energy: 0.7 kcal/mol

reactant: CNC1=C[S+]([BH2-]C2OCC2F)C1
product: C=C(CSB[C@@H]1OC[C@@H]1F)NC
reaction energy: -31.1 kcal/mol